Calculated reactions, lowest barriers found (gas phase, no zero-point energy; products apart; ±0.02 eV)

{
  "reactant": "OC[C@H]1CC[C@H]2C=C12",
  "reactions_ev": [
    {
      "product": "C1=C2CC2CC1.C=O",
      "reaction_energy": 0.74,
      "barrier": 1.98,
      "type": "loss of formaldehyde"
    },
    {
      "product": "C=C.OCC=C1C=C1",
      "reaction_energy": 1.39,
      "barrier": 2.27,
      "type": "retro-[4+2] cycloaddition"
    },
    {
      "product": "C=C1C=CCC1CO",
      "reaction_energy": -2.28,
      "barrier": 2.43
    }
  ]
}
{
  "reactant": "O=C=NC(O)(F)CO",
  "reactions_ev": [
    {
      "product": "O=C(F)/N=C(/O)CO",
      "reaction_energy": 0.03,
      "barrier": 1.55,
      "type": "[1,3] shift of a group"
    },
    {
      "product": "F.O=C=NC(=O)CO",
      "reaction_energy": 0.21,
      "barrier": 1.63,
      "type": "loss of hydrogen fluoride"
    },
    {
      "product": "N#CO.O=C(F)CO",
      "reaction_energy": 1.27,
      "barrier": 1.95
    },
    {
      "product": "N=C=O.O=C(F)CO",
      "reaction_energy": 0.2,
      "barrier": 2.19,
      "type": "loss of isocyanic acid"
    },
    {
      "product": "O=C(O)/N=C(\\F)CO",
      "reaction_energy": 0.13,
      "barrier": 2.33,
      "type": "[1,3] shift of a group"
    },
    {
      "product": "OC1=NC(O)(F)CO1",
      "reaction_energy": -0.07,
      "barrier": 2.35
    }
  ]
}